Calculated start, saddle point and product (electronic energies, gas phase; ±0.7 kcal/mol)

C=NC(=O)/C(C)=C(\O)CN → C=N.CC(=C=O)C(=O)CN

20
reactant, positions in Å
C -2.1 -0.3 -2.9
N -1.5 0.1 -1.8
C -0.4 -0.9 -1.4
O -0.3 -1.9 -2.0
C 0.3 -0.4 -0.2
C 1.4 -1.4 0.3
C 0.1 0.7 0.4
O -0.8 1.7 0.1
C 0.9 1.2 1.6
N 0.2 0.7 2.8
H -1.9 -1.2 -3.4
H -2.9 0.4 -3.3
H 1.3 -1.5 1.4
H 1.2 -2.4 -0.2
H 2.4 -1.1 0.0
H -1.3 1.3 -0.7
H 1.9 0.7 1.6
H 1.0 2.2 1.6
H -0.7 1.1 2.9
H 0.7 0.9 3.6

20
transition state, 27.6 kcal/mol above the reactant
C -2.3 0.3 -3.1
N -1.5 0.6 -2.2
C -0.1 -1.1 -1.2
O -0.4 -1.9 -2.1
C 0.4 -0.6 -0.1
C 1.4 -1.6 0.5
C 0.1 0.6 0.5
O -0.9 1.4 0.3
C 1.0 1.0 1.7
N 0.3 0.5 2.9
H -2.2 -0.7 -3.5
H -3.2 0.9 -3.4
H 1.3 -1.7 1.6
H 1.4 -2.5 0.0
H 2.5 -1.2 0.3
H -1.7 1.5 -1.8
H 2.0 0.6 1.6
H 1.1 2.1 1.7
H -0.6 0.9 3.0
H 0.9 0.8 3.7

20
product, 21.8 kcal/mol relative to the reactant
C -0.7 0.5 -3.7
N 0.1 0.9 -2.9
C -0.9 -1.3 -0.7
O -1.7 -1.8 -1.5
C -0.1 -0.9 0.3
C 0.9 -1.7 0.9
C -0.3 0.5 0.6
O -1.2 1.2 -0.0
C 0.5 1.1 1.7
N 0.0 0.6 3.0
H -0.3 0.0 -4.6
H -1.8 0.5 -3.6
H 0.8 -1.7 2.0
H 0.8 -2.8 0.5
H 1.9 -1.4 0.6
H -0.4 1.3 -2.1
H 1.5 0.9 1.6
H 0.4 2.2 1.6
H -0.9 0.9 3.2
H 0.6 0.9 3.7

Bond lengths, start to saddle to product (Å; atoms in order): N2–C3 1.47, 2.42, 3.33; O8–H16 0.99, 2.25, 2.18; N2–H16 1.70, 1.02, 1.02